Isomers by computed energy, eV (gas phase, no zero-point energy; best shapes found; ±0.03 eV)

C[C@H]1C[C@@H](O)C[C@]1(O)C(N)=O  0.00
CC(C)C(O)(CC=O)C(N)=O  0.34
C[C@H]1C[C@@H](O)C[C@]1(O)C(=N)O  0.68
C[C@H]1C[C@@H](O)C[C@@]12O[C@@]2(N)O  1.55

---

CC[C@H]1CC[C@@H](O)C1(C)C  0.00
CCC(CC)C(C)(C)C=O  0.40
CCC(CCC=O)C(C)C  0.42
C=C(O)C(C)(C)C(C)CC  0.57

---

C[C@H]1C[C@]1(Br)C(=O)Cl  0.00
CC(Cl)CC(Br)=C=O  0.22
C=C(C)/C(Br)=C(\O)Cl  0.43
C=CC/C(Br)=C(\O)Cl  0.60

---

N=CCC1SCCC1=O  0.00
N/C=C/C1SCCC1=O  0.03
NC1CC2=C(CCS2)O1  0.16
N/C=C/C1SCC=C1O  0.48
N=C/C=C/C(=O)CCS  0.57
N=C[C@H]1[C@H]2SCC[C@@]12O  0.96
NC/C=C\C(=O)CC=S  1.02
[NH2+]=C/C=C1/SCCC1[O-]  1.65